Computed reactions, easiest found (gas phase, electronic energies; products apart; closed-shell steps only; from a machine-learned potential)

From C[C@@H]1[C@@](C)(O)[C@]1(C)CO
1. CCC(C)(CO)C(C)=O; Ea = 68 ± 1 kcal/mol; reaction energy -22 ± 1 kcal/mol
2. CC(=O)[C@@H](C)[C@@H](C)CO; Ea = 69 ± 1 kcal/mol; reaction energy -22 ± 1 kcal/mol
3. C=C1[C@@H](C)[C@@]1(C)CO.O; Ea = 75 ± 1 kcal/mol; reaction energy 22 ± 1 kcal/mol  (loss of water)
4. CC1=C(C)C1(C)CO.O; Ea = 82 ± 1 kcal/mol; reaction energy 30 ± 1 kcal/mol  (loss of water)

* * *

From CCP1SCN2C[SiH2]CC21C
1. C=NC[SiH2]CC(C)=P(=S)CC; Ea = 68 ± 2 kcal/mol; reaction energy 23 ± 1 kcal/mol
2. CCP1SC[NH+]2C[SiH2][CH-]C21C; Ea = 69 ± 1 kcal/mol; reaction energy 59 ± 1 kcal/mol  (hydrogen shift)
3. C=C1C[SiH2]CNCSP1CC; Ea = 74 ± 1 kcal/mol; reaction energy 12 ± 1 kcal/mol
4. CC[Si@@H]1CN2CSP[C@]2(C)C1; Ea = 89 ± 1 kcal/mol; reaction energy -7 ± 1 kcal/mol

* * *

From CC(=O)C(C)(F)N=N
1. C/C(O)=C(/C)F.N#N; Ea = 12 ± 1 kcal/mol; reaction energy -41 ± 1 kcal/mol  (loss of nitrogen)
2. C/C([O-])=C(/C)[N+]#N.F; Ea = 43 ± 1 kcal/mol; reaction energy -1 ± 1 kcal/mol  (loss of hydrogen fluoride)
3. C/C(F)=N/N.C=C=O; Ea = 60 ± 1 kcal/mol; reaction energy 15 ± 1 kcal/mol  (loss of ketene)